Calculated reactions (gas phase, no zero-point energy; relative to separate molecules; closed-shell steps only; from a machine-learned potential)

CC/N=C(\C)CF
  CCN/C(C)=C/F   Ea = 262 ± 2 kJ/mol  ([1,3] hydrogen shift)
  C=C.CC(=N)CF   Ea = 295 ± 2 kJ/mol  (loss of ethylene)
  C.C=NC(=C)CF   Ea = 331 ± 2 kJ/mol  (loss of methane)
  CCN1[C@@H](C)[C@H]1F   Ea = 347 ± 9 kJ/mol
  C=C(C)/N=C/C.F   Ea = 353 ± 2 kJ/mol  (loss of hydrogen fluoride)

---

COC(N)([O-])/C=C/P(C)C
  CO.CP(C)/C=C/C(=N)[O-]   Ea = 18 ± 3 kJ/mol  (loss of methanol)

---

CC1(O)CC=N1.N=C1CC=CP1
  C[C@]1(O)CCN1[C@H]1C=PC(=N)C1   Ea = 136 ± 4 kJ/mol  (addition)
  C[C@]1(O[C@@H]2CPC(=N)C2)CC=N1   Ea = 221 ± 4 kJ/mol  (addition)

---

CCC1=CCC[S+]2[BH2-]C12Cl
  CCC1=CCCSBC1Cl   Ea = 99 ± 3 kJ/mol
  CCC1=C(Cl)[BH2-][S+]=CCC1   Ea = 200 ± 3 kJ/mol
  CCC1=CCC=[S+][BH2-]C1Cl   Ea = 223 ± 3 kJ/mol
  CCC1=C(Cl)[BH2-][SH+]CC=C1   Ea = 224 ± 3 kJ/mol
  CCC1=CCC[S+]2[BH-](Cl)C12   Ea = 280 ± 3 kJ/mol

---

CCC/C(N=N)=C(/C)F
  C=C(F)/C(CCC)=N\N   Ea = 124 ± 3 kJ/mol  ([1,5] hydrogen shift)

---

C[C@H]1SC[C@H]1Cl
  C[C@H](Cl)[C@@H]1CS1   Ea = 184 ± 2 kJ/mol
  CC1C=CS1.Cl   Ea = 266 ± 2 kJ/mol  (loss of hydrogen chloride)
  C=CCl.CC=S   Ea = 274 ± 9 kJ/mol  (retro-[2+2] cycloaddition)
  CCC(Cl)C=S   Ea = 285 ± 9 kJ/mol

---

CS/C(C)=N\O.FC1=CN1CBr
  C=C(SC)N(O)[C@H]1[C@H](F)N1CBr   Ea = 122 ± 4 kJ/mol  (addition)
  CS/C(CC1[C-](F)[NH+]1CBr)=N\O   Ea = 200 ± 4 kJ/mol  (addition)
  CS/C(C)=N\OC1(F)CN1CBr   Ea = 200 ± 4 kJ/mol  (addition)

---

CC1BCCC1.OC1=CS1
  CC1CCCB1CC(O)=S   Ea = -16 ± 3 kJ/mol

---

CCC(=O)C(C)=C1CC1
  C=C1COC(CC)=C1C   Ea = 157 ± 2 kJ/mol  ([1,5] shift of a group)
  CC/C(O)=C(\C)C1=CC1   Ea = 199 ± 2 kJ/mol  ([1,5] hydrogen shift)
  C=C/C=C(\C)C(=O)CC   Ea = 287 ± 2 kJ/mol

---

CC1(C)CC[C@H]1C[C@@](C)(O)F
  CC(=O)CC1CCC1(C)C.F   Ea = 171 ± 3 kJ/mol  (loss of hydrogen fluoride)
  CC(=O)F.CC1CCC1(C)C   Ea = 360 ± 3 kJ/mol
  C.CC1(C)CCC1CC(=O)F   Ea = 366 ± 3 kJ/mol  (loss of methane)

---

CC(C)(C)[O+]=S(C)(=O)/C=C/CCl
  COC(C)(C)O[S+](C)/C=C/CCl   Ea = 342 ± 4 kJ/mol